[3,3] sigmatropic shift, calculated (gas phase, electronic energies; closed-shell steps only; ±0.6 kcal/mol)

reaction energy in kcal/mol
CC(=O)O[C@H]1C=C[C@@H](C(C)C)C=C1 → CC(=O)O[C@@H]1C=CC=C[C@@H]1C(C)C: 0.9
C#CC[C@H]1C=C[C@@H](C#N)C=C1 → C=C=C[C@@H]1C=CC=C[C@@H]1C#N: -1.6
CC(=O)N[C@H]1C=C[C@H](N)C=C1 → CC(=N)O[C@@H]1C=CC=C[C@H]1N: 14.9
CN1C/C(=C/F)CC1=O → C=C1C/C(=N/C)OC1F: 13.5
C#CC(=O)OC(=C)NO → O=C=C=CCC(=O)NO: -17.9
FC#C[C@@H]1[C@H](F)C12C=C2 → FC1=C=C[C@H](F)C2=C[C@@H]12: -21.9
CC(=O)C(=O)O/C=C\S → CC(=C=O)OC(S)C=O: 36.1
CC(=O)CC1C=CCC=C1 → C=C(C)OC1C=CC=CC1: 20.2
C=C(C)C(=C)NOC(=O)C=N → C=C(C)C(=N)COC(=O)C=N: -36.3
O=C(O)C[C@H]1C=C[C@@H](Cl)C=C1 → C=C(O)O[C@@H]1C=CC=C[C@@H]1Cl: 35.5
N=C(CO)N1CC=CS1 → OCC1=NCC(C=S)N1: -10.8
C=CN(S)C(Cl)C(=C)C → C/C(=C/Cl)CC/C=N/S: -8.5
C=CCC(O)(F)C=N → C=CCN/C=C(\O)F: 17.1